Loss of formic acid, calculated barrier and reaction energy (electronic energies, gas phase; products apart; closed-shell steps only)

barrier, reaction energy in kJ/mol
CSC1(O)C=C1OC=O → CSC1=CC1=O.O=CO: 201 ± 3, -51 ± 3
CC(CCl)C(O)O → CCCCl.O=CO: 345 ± 2, 10 ± 2
CCN(C=C=N)C(O)O → CCNC=C=N.O=CO: 173 ± 3, 12 ± 3
CSC1(O)C=C1OC=O → C#CC(=O)SC.O=CO: 84 ± 3, -92 ± 3
CC[C@H](C)[C@H](C)C(=O)O → C[C@H]1CC[C@H]1C.O=CO: 431 ± 8, 139 ± 2
CCN(C=C=N)C(O)O → CC/N=C\C=N.O=CO: 201 ± 3, -42 ± 3